Computed reactant, transition state and product (gas phase, no zero-point energy; ±2 kJ/mol)

C[C@]12C[C@@H]1CCC(P)=C2N → C=CC/C(C)=C(\N)C(=C)P

Start (Å)
C 0.06 -1.54 -1.29
C 0.68 -0.21 -0.88
C 2.19 -0.25 -0.92
C 1.47 -0.19 0.40
C 0.75 -0.99 1.45
C -0.61 -0.21 1.58
C -1.02 0.76 0.45
P -2.45 1.83 0.73
C -0.35 0.85 -0.73
N -0.55 1.78 -1.73
H 0.75 -2.37 -1.14
H -0.85 -1.75 -0.73
H -0.20 -1.52 -2.35
H 2.60 -1.17 -1.32
H 2.78 0.63 -1.14
H 1.54 0.84 0.75
H 0.58 -2.02 1.14
H 1.26 -1.01 2.41
H -0.59 0.38 2.50
H -1.42 -0.93 1.73
H -2.10 2.37 1.99
H -3.33 0.88 1.29
H -0.34 1.46 -2.66
H -1.41 2.31 -1.68

Saddle point (Å), 154 kJ/mol above the start
C -0.07 -1.78 -1.18
C 0.40 -0.35 -1.10
C 1.88 -0.20 -1.12
C 1.58 0.04 0.33
C 1.21 -0.77 1.41
C -1.10 -0.53 1.26
C -1.30 0.54 0.37
P -2.25 2.00 0.92
C -0.50 0.69 -0.78
N -0.23 1.96 -1.34
H 0.39 -2.44 -0.44
H -1.15 -1.85 -1.10
H 0.22 -2.16 -2.17
H 2.40 -1.11 -1.39
H 2.31 0.68 -1.60
H 1.47 1.10 0.52
H 1.30 -1.84 1.38
H 1.24 -0.32 2.39
H -1.55 -0.45 2.25
H -0.98 -1.55 0.93
H -1.50 2.34 2.08
H -3.26 1.34 1.64
H -0.20 1.94 -2.35
H -0.87 2.68 -1.03

Product (Å), -59 kJ/mol from the start
C -0.40 -1.47 -1.03
C 0.17 -0.17 -0.55
C 1.64 0.02 -0.84
C 2.49 -0.56 0.26
C 3.32 -1.58 0.10
C -2.39 0.45 1.78
C -1.96 0.59 0.52
P -3.09 0.64 -0.92
C -0.52 0.71 0.20
N 0.08 1.83 0.83
H 0.24 -2.29 -0.70
H -1.40 -1.65 -0.65
H -0.44 -1.51 -2.12
H 1.89 -0.46 -1.78
H 1.88 1.09 -0.97
H 2.35 -0.12 1.24
H 3.46 -2.04 -0.87
H 3.89 -1.98 0.93
H -3.44 0.41 2.03
H -1.67 0.37 2.59
H -2.79 1.96 -1.31
H -4.26 0.99 -0.22
H 0.95 2.12 0.42
H -0.55 2.61 0.91

Changing bonds at start, saddle and product (Å; atoms numbered as listed): C2–C4 1.51, 1.89, 2.48; C5–C6 1.58, 2.32, 6.29


COC(C)=[NH2+].N → C.COC#N.[NH4+] (loss of methane)

Start (Å)
C -0.55 -1.03 -0.29
C -1.49 -2.11 -0.69
N -0.94 0.20 -0.15
O 0.67 -1.41 -0.11
C 1.67 -0.44 0.25
H -1.26 -2.40 -1.71
H -2.52 -1.79 -0.63
H -1.32 -2.98 -0.05
H -1.91 0.39 -0.31
H 2.59 -1.00 0.33
H 1.75 0.31 -0.54
H 1.41 0.01 1.20
N 0.28 2.66 0.53
H -0.28 3.37 0.07
H -0.35 1.03 0.11
H 0.23 2.87 1.52
H 1.24 2.87 0.26

Saddle point (Å), 426 kJ/mol above the start
C -0.56 -0.78 -0.23
C -1.64 -1.96 -0.64
N -0.97 0.40 -0.26
O 0.55 -1.41 0.05
C 1.67 -0.56 0.41
H -1.61 -1.92 -1.73
H -2.75 -1.79 -0.47
H -1.38 -2.89 -0.15
H -1.98 -1.06 0.05
H 2.48 -1.24 0.62
H 1.91 0.10 -0.42
H 1.41 0.03 1.29
N 0.52 2.82 0.30
H -0.06 3.49 -0.20
H -0.31 1.18 -0.04
H 0.49 3.10 1.27
H 1.47 3.00 -0.01

Product (Å), 137 kJ/mol from the start
C 0.83 -0.12 0.27
C -2.01 -1.87 -0.47
N 0.41 0.94 0.05
O 1.24 -1.29 0.50
C 2.63 -1.42 0.96
H -1.52 -1.30 -1.26
H -3.06 -1.99 -0.72
H -1.55 -2.84 -0.38
H -1.92 -1.34 0.48
H 2.77 -2.48 1.09
H 3.29 -1.02 0.19
H 2.73 -0.88 1.90
N -0.92 3.24 -0.56
H -1.74 3.01 -1.12
H -0.39 2.34 -0.32
H -1.22 3.70 0.30
H -0.32 3.86 -1.08

Bond lengths, start to saddle to product (Å; atoms in order): C1–C2 1.48, 1.66, 3.42; N3–H9 1.01, 1.81, 3.29; N3–H15 1.05, 1.04, 1.66; C2–H9 2.57, 1.18, 1.09; N13–H15 1.80, 1.87, 1.06